Isomers by computed energy, kJ/mol (gas phase, electronic energies; best shapes found; ±3 kJ/mol)

isomer,energy
CC(F)(Cl)C(=O)OCNS,0
CC(F)(Cl)C(=O)SNCO,10
C[C@](F)(Cl)[C@@]1(O)OCNS1,19

isomer,energy
CN(C)C1NC(=O)NC1=O,0
CN1CC(=O)NC1C(N)=O,19
CN(C)C1NC(=O)N=C1O,70
CN(C)C1N=C(O)NC1=O,75
CN(C)C1NC(O)=NC1=O,77
C[NH+](C)C1N=C([O-])NC1=O,111
CN(C)C(N)C(=O)N=C=O,117
C[N+]1(C)C(=O)NC1C(=N)[O-],235